Calculated reactions, lowest barriers found (electronic energies, gas phase; relative to separate molecules; from a machine-learned potential, ±0.5 kcal/mol)

**C#CC(=C)C.C=C/C=C/OC**
→ C=C(C)C1=CCC=CC1OC: activation energy 22.9 kcal/mol, reaction energy -51.3 kcal/mol  ([4+2] cycloaddition)
→ C#C[C@@]1(C)CC=C[C@H](OC)C1: activation energy 24.8 kcal/mol, reaction energy -36.9 kcal/mol  ([4+2] cycloaddition)
→ CO/C=C/C1C=C=C(C)CC1: activation energy 31.2 kcal/mol, reaction energy -13.1 kcal/mol  ([4+2] cycloaddition)
→ C#CC(=C)CC(C)/C=C/OC: activation energy 38.9 kcal/mol, reaction energy -18.1 kcal/mol  (addition)

**C/C=C/C(=O)OC.C=CC(=C)OC**
→ COC(=O)[C@@H]1CC(OC)=CC[C@H]1C: activation energy 22.8 kcal/mol, reaction energy -41.7 kcal/mol  ([4+2] cycloaddition)

**C/C=C/N(C)C.C=CC(=C)OC**
→ C=CC(CCC(=C)OC)N(C)C: activation energy 37.7 kcal/mol, reaction energy -15.9 kcal/mol  (addition)